Computed reactions, easiest found (gas phase, electronic energies; products apart; machine-learned potential)

reactant: FCOCC1=NNC1
product: C=C(COCF)N=N
reaction energy: -28 ± 2 kJ/mol
barrier: 134 ± 2 kJ/mol

reactant: FCOCC1=NNC1
product: C=N.N#CCOCF
reaction energy: -73 ± 2 kJ/mol
barrier: 167 ± 9 kJ/mol

reactant: FCOCC1=NNC1
product: FCOCC1[CH-][NH+]=N1
reaction energy: 109 ± 2 kJ/mol
barrier: 211 ± 2 kJ/mol

reactant: FCOCC1=NNC1
product: C=C1CNN1.O=CF
reaction energy: 16 ± 2 kJ/mol
barrier: 225 ± 3 kJ/mol

reactant: FCOCC1=NNC1
product: FCOCC1=[NH+][N-]C1
reaction energy: 108 ± 2 kJ/mol
barrier: 283 ± 3 kJ/mol